Computed reactions, easiest found (electronic energies, gas phase; products apart; closed-shell steps only)

reactant: COC(C)(F)F
product: C=C(F)OC.F
barrier: 59.8 ± 0.4 kcal/mol
reaction energy: 29.7 ± 0.4 kcal/mol

reactant: COC(C)(F)F
product: CC(=O)F.CF
barrier: 77.3 ± 0.4 kcal/mol
reaction energy: 8.7 ± 0.4 kcal/mol

reactant: COC(C)(F)F
product: C=C(F)F.CO
barrier: 83.9 ± 0.4 kcal/mol
reaction energy: 38.5 ± 0.4 kcal/mol

reactant: COC(C)(F)F
product: COC(F)CF
barrier: 97.2 ± 0.4 kcal/mol
reaction energy: 18.3 ± 0.4 kcal/mol

reactant: COC(C)(F)F
product: CC(C)(F)OF
barrier: 120.9 ± 0.6 kcal/mol
reaction energy: 76.0 ± 0.4 kcal/mol

reactant: COC(C)(F)F
product: COCC(F)F
barrier: 132.4 ± 0.4 kcal/mol
reaction energy: 19.1 ± 0.4 kcal/mol

---

reactant: C=C(/N=C/C)OC(C)C(=C)S
product: C/C=N/C(=O)CC/C(S)=C\C
barrier: 31.3 ± 0.8 kcal/mol
reaction energy: -23.4 ± 0.8 kcal/mol

---

reactant: CO/C=C(\C(C)Cl)N(C)C
product: C/N=C(/[C@H](C)OC)[C@@H](C)Cl
barrier: 67.3 ± 2.2 kcal/mol
reaction energy: -10.6 ± 0.7 kcal/mol

---

reactant: C=C(O)C1=CCOCB1OC
product: COB1COCCC12CC2=O
barrier: 65.2 ± 0.8 kcal/mol
reaction energy: 14.3 ± 0.8 kcal/mol

reactant: C=C(O)C1=CCOCB1OC
product: COB1COC=C/C1=C(\C)O
barrier: 73.4 ± 0.8 kcal/mol
reaction energy: -12.5 ± 0.8 kcal/mol

reactant: C=C(O)C1=CCOCB1OC
product: C=[O+][B-]1=C(C(=C)O)CCOC1
barrier: 86.6 ± 2.2 kcal/mol
reaction energy: 45.3 ± 0.8 kcal/mol

---

reactant: OB(O)[C@H]1CC[C@@H]([C@@H]2CO2)CC1
product: O=CC[C@H]1CC[C@@H](B(O)O)CC1
barrier: 67.8 ± 2.2 kcal/mol
reaction energy: -18.8 ± 0.8 kcal/mol

reactant: OB(O)[C@H]1CC[C@@H]([C@@H]2CO2)CC1
product: OCC=C1CCC(B(O)O)CC1
barrier: 71.1 ± 0.8 kcal/mol
reaction energy: -7.8 ± 0.8 kcal/mol

reactant: OB(O)[C@H]1CC[C@@H]([C@@H]2CO2)CC1
product: CC(=O)[C@H]1CC[C@@H](B(O)O)CC1
barrier: 71.3 ± 2.2 kcal/mol
reaction energy: -25.4 ± 0.8 kcal/mol

---

reactant: CNC(C)C(C)=C=C=O
product: C/C=N\C.CC#CC=O
barrier: 54.6 ± 0.6 kcal/mol
reaction energy: 23.0 ± 0.6 kcal/mol

reactant: CNC(C)C(C)=C=C=O
product: CC1=C=C(O)N(C)C1C
barrier: 57.8 ± 0.7 kcal/mol
reaction energy: 13.9 ± 0.6 kcal/mol

reactant: CNC(C)C(C)=C=C=O
product: CC1=CC(=O)N(C)C1C
barrier: 63.0 ± 0.6 kcal/mol
reaction energy: -54.9 ± 0.7 kcal/mol

reactant: CNC(C)C(C)=C=C=O
product: CN/C(C)=C(\C)C#CO
barrier: 78.8 ± 0.7 kcal/mol
reaction energy: 12.5 ± 0.6 kcal/mol

---

reactant: CC(Br)=C=C(Cl)C(C)O
product: Br.CC#C/C(Cl)=C(\C)O
barrier: 42.1 ± 0.7 kcal/mol
reaction energy: 8.4 ± 0.7 kcal/mol

reactant: CC(Br)=C=C(Cl)C(C)O
product: Br.CC#C/C(Cl)=C(/C)O
barrier: 48.8 ± 0.7 kcal/mol
reaction energy: 9.8 ± 0.7 kcal/mol

reactant: CC(Br)=C=C(Cl)C(C)O
product: CC(Br)C#CCl.CC=O
barrier: 51.7 ± 0.6 kcal/mol
reaction energy: 24.1 ± 0.6 kcal/mol

reactant: CC(Br)=C=C(Cl)C(C)O
product: Br.C=C=C=C(Cl)C(C)O
barrier: 55.0 ± 2.1 kcal/mol
reaction energy: 28.2 ± 0.7 kcal/mol

reactant: CC(Br)=C=C(Cl)C(C)O
product: C/C(Br)=C/[C@@]1(Cl)O[C@@H]1C
barrier: 65.1 ± 0.6 kcal/mol
reaction energy: -3.8 ± 0.6 kcal/mol

reactant: CC(Br)=C=C(Cl)C(C)O
product: CC(O)=C=C=C(C)Br.Cl
barrier: 66.3 ± 2.1 kcal/mol
reaction energy: 19.3 ± 0.6 kcal/mol

reactant: CC(Br)=C=C(Cl)C(C)O
product: C/C=C(Cl)\C(O)=C(\C)Br
barrier: 69.8 ± 0.6 kcal/mol
reaction energy: -14.5 ± 0.6 kcal/mol

reactant: CC(Br)=C=C(Cl)C(C)O
product: C[C@@H](Br)C1=C(Cl)[C@@H](C)O1
barrier: 80.9 ± 0.7 kcal/mol
reaction energy: -1.3 ± 0.6 kcal/mol

reactant: CC(Br)=C=C(Cl)C(C)O
product: C[C@@H]1OC([C@@H](C)Br)=C1Cl
barrier: 81.0 ± 0.7 kcal/mol
reaction energy: -1.3 ± 0.6 kcal/mol

reactant: CC(Br)=C=C(Cl)C(C)O
product: CC(Br)=C=CCl.CC=O
barrier: 85.3 ± 0.6 kcal/mol
reaction energy: 17.8 ± 0.6 kcal/mol

reactant: CC(Br)=C=C(Cl)C(C)O
product: CC1=C(Br)[C@@H](Cl)[C@H](C)O1
barrier: 86.1 ± 0.7 kcal/mol
reaction energy: -28.4 ± 0.6 kcal/mol

---

reactant: N[C@H]1CC[C@H](CF)CC1
product: C=C1CCC(N)CC1.F
barrier: 63.3 ± 0.6 kcal/mol
reaction energy: 11.7 ± 0.6 kcal/mol

reactant: N[C@H]1CC[C@H](CF)CC1
product: FCC1CC=CCC1.N
barrier: 77.8 ± 0.6 kcal/mol
reaction energy: 15.6 ± 0.6 kcal/mol

reactant: N[C@H]1CC[C@H](CF)CC1
product: [NH3+][C@@H]1[CH-]C[C@@H](CF)CC1
barrier: 79.6 ± 0.6 kcal/mol
reaction energy: 75.0 ± 0.6 kcal/mol

reactant: N[C@H]1CC[C@H](CF)CC1
product: N[C@@H]1CCC[C@@H](F)CC1
barrier: 91.2 ± 0.6 kcal/mol
reaction energy: 4.3 ± 0.6 kcal/mol

reactant: N[C@H]1CC[C@H](CF)CC1
product: CCC(CF)CCC=N
barrier: 103.6 ± 0.6 kcal/mol
reaction energy: 18.1 ± 0.6 kcal/mol